[1,3] shift of a group: 10 computed examples (gas phase, electronic energies; closed-shell steps only; from a machine-learned potential)

barrier, reaction energy in eV
CC1=CS[C@@]2(CC2=O)[C@@]1(F)Cl>>CC1=C(F)[C@]2(CC2=O)S[C@@H]1Cl  1.44 ± 0.03  0.12 ± 0.03
O/C=C/NO>>N=CC(O)O  1.71 ± 0.02  -1.90 ± 0.02
NCC(O)/C(N)=C(\Cl)SS>>NC[C@@H](O)[C@@](N)(S)C(=S)Cl  1.91 ± 0.09  0.55 ± 0.03
CC(C)OC(N)=C=N>>CC(C)C(=N)C(N)=O  2.22 ± 0.03  -2.38 ± 0.02
CNC1=C(C)SNC1>>CNC1(C(C)=S)CN1  2.24 ± 0.09  0.49 ± 0.02
C=C(SF)C1CC1>>FSC1=CCCC1  2.27 ± 0.09  -1.04 ± 0.02
CC1C(=O)CN1C=N>>CC1N=CNCC1=O  2.73 ± 0.03  -0.82 ± 0.02
C/C(=C\F)C(CN)OCO>>C/C(=C/CN)C(F)OCO  2.94 ± 0.03  -0.33 ± 0.03
C=CC(N=C=O)C(F)F>>C=CC(=O)/N=C\C(F)F  3.55 ± 0.03  0.71 ± 0.03
CC(C)(CCl)C(F)=C=N>>CC(=N)/C(F)=C(/C)CCl  3.66 ± 0.03  -0.80 ± 0.03